Loss of hydrogen fluoride, calculated barrier and reaction energy (electronic energies, gas phase; products apart; closed-shell steps only; machine-learned potential, ±2 kJ/mol)

barrier, reaction energy in kJ/mol
CCC1(F)C=CN(C)C1 → CCc1ccn(C)c1.F: 142, -32
C=C1SCOC1(C)F → C=C1OCSC1=C.F: 217, 86
N=C1CC(F)N=C1O → F.N=C1C=CN=C1O: 248, 76
C[C@H](CO)[C@H](C#N)CF → C=C(C#N)C(C)CO.F: 266, 42
C#CC(F)(Br)CC → C#C/C(Br)=C\C.F: 273, 37
C/C=C(/F)C(=S)C#N → CC#CC(=S)C#N.F: 324, 94